Calculated reaction path (gas phase, electronic energies; machine-learned potential, ±0.8 kcal/mol)

CNC(C#N)(CN)CCON → C=N.N=C=C(CN)CCON

25
reactant, positions in Å
C 0.052 -1.864 2.061
N -0.251 -0.642 1.322
C 0.564 -0.403 0.136
C 0.551 -1.579 -0.777
N 0.526 -2.516 -1.456
C 2.024 -0.183 0.560
N 2.103 0.953 1.462
C 0.039 0.823 -0.618
C -1.379 0.672 -1.129
O -1.636 1.818 -1.920
N -2.977 1.720 -2.418
H 1.001 -1.760 2.583
H 0.101 -2.757 1.428
H -0.722 -2.011 2.811
H -1.226 -0.645 1.060
H 2.407 -1.120 0.978
H 2.607 0.029 -0.337
H 3.050 1.079 1.791
H 1.510 0.789 2.266
H 0.118 1.676 0.051
H 0.694 1.005 -1.471
H -1.490 -0.231 -1.736
H -2.108 0.630 -0.315
H -2.865 1.751 -3.427
H -3.394 2.607 -2.157

25
transition state, 64.8 kcal/mol above the reactant
C -0.378 -1.759 2.111
N 0.032 -0.518 1.809
C 0.882 -0.292 -0.123
C 0.573 -1.569 -0.489
N 0.162 -2.674 -0.248
C 2.322 -0.029 0.265
N 2.383 1.134 1.136
C 0.108 0.873 -0.685
C -1.254 0.490 -1.220
O -1.865 1.690 -1.656
N -3.161 1.362 -2.176
H 0.288 -2.351 2.730
H -0.226 -2.537 0.903
H -1.441 -1.972 2.200
H -0.769 0.034 1.512
H 2.732 -0.946 0.701
H 2.892 0.191 -0.641
H 3.345 1.361 1.347
H 1.912 0.906 2.003
H 0.017 1.627 0.095
H 0.696 1.336 -1.482
H -1.169 -0.215 -2.052
H -1.873 0.016 -0.451
H -3.126 1.678 -3.140
H -3.780 2.008 -1.697

25
product, 38.8 kcal/mol relative to the reactant
C -0.750 -1.658 3.075
N 0.038 -0.764 2.633
C 1.083 -0.191 -0.556
C 0.668 -1.435 -0.488
N 0.346 -2.623 -0.517
C 2.435 0.162 0.012
N 2.275 1.004 1.197
C 0.241 0.920 -1.125
C -1.196 0.518 -1.365
O -1.850 1.643 -1.930
N -3.231 1.305 -2.113
H -0.375 -2.372 3.802
H -0.143 -2.933 0.322
H -1.794 -1.757 2.772
H -0.432 -0.164 1.957
H 2.998 -0.759 0.195
H 2.984 0.738 -0.736
H 3.169 1.379 1.482
H 1.917 0.445 1.963
H 0.277 1.762 -0.432
H 0.680 1.261 -2.065
H -1.261 -0.334 -2.048
H -1.690 0.237 -0.430
H -3.366 1.346 -3.119
H -3.721 2.110 -1.738

Changing bonds at start, saddle and product (Å; atoms numbered as listed): C1-H13 1.09, 1.44, 3.09; N2-C3 1.46, 2.12, 3.40; N5-H13 2.93, 1.22, 1.02